Computed reactions, easiest found (electronic energies, gas phase; reactants and products apart; closed-shell steps only; machine-learned potential)

From CC1CC/C1=C(\O)CO

| product | barrier (kcal/mol) | reaction energy (kcal/mol) | kind |
|---|---|---|---|
| C[C@H]1CC[C@H]1C(=O)CO | 70.3 ± 0.4 | -13.6 ± 0.4 |  |
| C=C(O)C1=C(C)CC1.O | 73.7 ± 0.4 | 7.5 ± 0.4 | loss of water |
| C.O/C=C(\O)C1=CCC1 | 80.9 ± 0.4 | 16.1 ± 0.4 | loss of methane |

From CC=C=C=C=O.Cn1ccc(=O)o1

| product | barrier (kcal/mol) | reaction energy (kcal/mol) | kind |
|---|---|---|---|
| C[C@H]1C#CC(=O)[C@@H]2[C@H]1C(=O)ON2C | 27.5 ± 0.9 | -2.6 ± 0.9 | [4+2] cycloaddition |
| C=CC(=C=C=O)C1(O)C=CN(C)O1 | 47.7 ± 0.9 | 0.8 ± 0.9 | addition |
| CCC#CC(=O)Cn1ccc(=O)o1 | 53.5 ± 2.2 | -31.1 ± 0.9 | addition |

From C=C(S)OC/C=N/S

| product | barrier (kcal/mol) | reaction energy (kcal/mol) | kind |
|---|---|---|---|
| C=CN(S)CC(=O)S | 34.6 ± 0.6 | -18.8 ± 0.6 | [3,3] sigmatropic shift |
| C=C1OCC(NS)S1 | 39.1 ± 0.6 | -17.6 ± 0.6 |  |
| C=C=S.OC/C=N/S | 40.9 ± 0.6 | 16.1 ± 0.6 |  |
| CC(=S)OC/C=N/S | 46.4 ± 0.6 | -16.7 ± 0.6 | [1,3] hydrogen shift |

From CCC1=C(C(C)F)CN1

| product | barrier (kcal/mol) | reaction energy (kcal/mol) | kind |
|---|---|---|---|
| C=C(C(=N)CC)C(C)F | 30.7 ± 0.6 | -15.4 ± 0.6 | ring opening |
| C/C=C1\[NH2+]C[C-]1C(C)F | 79.8 ± 0.6 | 47.4 ± 0.6 | [1,3] hydrogen shift |
| C.C/C=C1\NC\C1=C/F | 86.1 ± 0.7 | 21.2 ± 0.6 | loss of methane |

From COCC(=O)CO[N+](=O)[O-]

| product | barrier (kcal/mol) | reaction energy (kcal/mol) | kind |
|---|---|---|---|
| COCC(=O)C=O.O=NO | 40.9 ± 0.7 | -16.0 ± 0.7 |  |
| C=O.COCC(=O)ON=O | 52.0 ± 2.1 | -15.5 ± 0.7 | loss of formaldehyde |
| COCC1(O[N+](=O)[O-])CO1 | 55.6 ± 0.7 | 20.9 ± 0.7 |  |
| COC1ON(O)OCC1=O | 64.2 ± 2.1 | 7.6 ± 0.7 |  |

From CC(=O)NCC(=O)CCC#N

| product | barrier (kcal/mol) | reaction energy (kcal/mol) | kind |
|---|---|---|---|
| CC1=NCC(O)(CCC#N)O1 | 46.3 ± 0.8 | 6.6 ± 0.8 |  |
| C/C(O)=N\CC(=O)CCC#N | 49.7 ± 0.8 | 14.0 ± 0.8 | [1,3] hydrogen shift |
| C=C1NCC(O)(CCC#N)O1 | 57.9 ± 0.8 | 22.9 ± 0.8 |  |
| C=CC#N.CC(=O)NCC=O | 86.2 ± 2.1 | 31.0 ± 0.8 |  |
| C.N#CCCC(=O)CN=C=O | 88.7 ± 0.8 | 17.4 ± 0.8 | loss of methane |

From C#CC(C)(CO)C(N)=O

| product | barrier (kcal/mol) | reaction energy (kcal/mol) | kind |
|---|---|---|---|
| C=C=C(C)C(N)=O.C=O | 44.7 ± 0.6 | 16.8 ± 0.6 | loss of formaldehyde |
| C=C=C(C)CO.N=C=O | 58.1 ± 0.6 | 16.3 ± 0.7 | loss of isocyanic acid |
| C#CC(=C)C.N=C=O.O | 74.6 ± 0.6 | 27.0 ± 0.6 |  |
| C#CC(C)CO.N=C=O | 90.0 ± 0.6 | 17.2 ± 0.6 | loss of isocyanic acid |
| C#CC(C)C(N)=O.C=O | 92.6 ± 0.6 | 21.1 ± 0.6 | loss of formaldehyde |

From NCC(=O)CON=O

| product | barrier (kcal/mol) | reaction energy (kcal/mol) | kind |
|---|---|---|---|
| N=O.NCC(=O)C=O | 40.4 ± 0.6 | 14.5 ± 2.1 |  |
| NC(N=O)C(=O)CO | 51.6 ± 2.1 | -8.0 ± 0.6 |  |
| NC/C(O)=C\ON=O | 68.1 ± 0.6 | 8.1 ± 0.6 | [1,3] hydrogen shift |
| N/C=C(/O)CON=O | 68.7 ± 0.6 | 9.0 ± 0.6 | [1,3] hydrogen shift |
| C=N.O=CCON=O | 92.2 ± 0.6 | 28.7 ± 0.6 |  |

From C=C(N)COCON

| product | barrier (kcal/mol) | reaction energy (kcal/mol) | kind |
|---|---|---|---|
| C=C(C)N.NOC=O | 49.5 ± 0.6 | -10.4 ± 0.6 |  |
| CC(=N)COCON | 70.4 ± 0.6 | -2.2 ± 0.6 | [1,3] hydrogen shift |
| C=C(N)CON.C=O | 72.1 ± 0.6 | 16.9 ± 0.6 | loss of formaldehyde |

From C=CNC(C)(F)C=C

| product | barrier (kcal/mol) | reaction energy (kcal/mol) | kind |
|---|---|---|---|
| C/C(F)=C/CCC=N | 38.2 ± 0.6 | -2.2 ± 0.6 | [3,3] sigmatropic shift |
| C=C/N=C(\C)C=C.F | 44.7 ± 0.6 | 11.8 ± 0.6 | loss of hydrogen fluoride |
| C=CC(=C)F.CC=N | 62.0 ± 0.6 | 20.0 ± 0.6 |  |
| C/C=C(/C)F.C=C=N | 66.3 ± 0.6 | 24.8 ± 0.6 |  |
| C[C@H]1CC=N[C@]1(C)F | 77.5 ± 0.6 | -22.7 ± 0.6 |  |

From C=NN(CC)C(C)F

| product | barrier (kcal/mol) | reaction energy (kcal/mol) | kind |
|---|---|---|---|
| C=CN(CC)N=C.F | 43.1 ± 0.6 | 18.1 ± 0.6 | loss of hydrogen fluoride |
| C/N=N/C(C)F.C=C | 57.7 ± 0.6 | 24.0 ± 0.6 | loss of ethylene |
| C#N.CCNC(C)F | 59.4 ± 0.6 | -11.6 ± 0.6 | loss of hydrogen cyanide |
| C=C.C=NNC(C)F | 83.7 ± 0.6 | 20.9 ± 0.6 | loss of ethylene |

From N[C@]1(S)OC[C@@H](O)C1=C=O

| product | barrier (kcal/mol) | reaction energy (kcal/mol) | kind |
|---|---|---|---|
| N=C1OCC(O)C1=C=O.S | 25.5 ± 0.7 | 7.0 ± 0.7 | loss of hydrogen sulfide |
| NC(=S)C(=C=O)C(O)CO | 37.8 ± 0.7 | -10.8 ± 0.7 |  |
| NC(=S)OCC(O)C#CO | 45.8 ± 0.7 | 24.7 ± 0.7 |  |
| N=C(S)C(=C=O)C(O)CO | 54.3 ± 0.7 | 2.4 ± 0.7 |  |
| NC(S)(C=C=O)OCC=O | 64.9 ± 0.7 | 13.6 ± 0.7 |  |